Partners for CC(=O)OC=N: lowest computed barriers found (gas phase, no zero-point energy; reactants and products apart; closed-shell steps only; from a machine-learned potential, ±0.03 eV)

- 1,3-butadiene → C=CC(CNC=O)C(C)=O (barrier 1.83 eV, reaction energy -1.13 eV)
- hydroxylamine → CC(=O)O.N=CNO (barrier 0.92 eV, reaction energy -0.44 eV)
- trimethylphosphine → CP(C)CC(C)(O)OC=N (barrier 3.58 eV, reaction energy -0.25 eV)
- dimethylborane → CB(C)OC=N.CC=O (barrier 0.70 eV, reaction energy -1.20 eV)
- dimethylamine → CC(=O)O.CN(C)C=N (barrier 0.95 eV, reaction energy -0.62 eV)
- ethanol → CC(=O)OC(N)CCO (barrier 3.97 eV, reaction energy -0.85 eV)
- 1-methoxybutadiene → C=C[C@H](C(C)=O)[C@@H](OC)OC=N (barrier 1.90 eV, reaction energy -0.44 eV)
- imidazole → CC(=O)OC(N)n1ccnc1 (barrier 1.81 eV, reaction energy -0.71 eV)
- pyridine → CC(=O)O[C@H]1N[C@@H]2C=C[C@H]1C=N2 (barrier 1.78 eV, reaction energy 0.37 eV)
- phosphaethene → CC(=O)CPNC=O (barrier 1.37 eV, reaction energy -1.81 eV)